Calculated relative energies of isomers, kcal/mol (gas phase, no zero-point energy; best shapes found; machine-learned potential)

| isomer | energy |
|---|---|
| CC1(CO)[C@H](O)CC[C@H]1O | 0.0 |
| C[C@H](CO)[C@H](O)CCC=O | 6.2 ± 0.4 |
| C[C@@H](CO)[C@H](O)CCC=O | 6.6 ± 0.4 |
| CC[C@@H](O)[C@](C)(C=O)CO | 7.8 ± 0.4 |

---

| isomer | energy |
|---|---|
| CC1CCCCC(=N)O1 | 0.0 |
| CC(O)CCCCC#N | 2.8 ± 0.6 |
| CC(O)CCCC=C=N | 30.3 ± 0.6 |
| CC(CO)CCC=C=N | 32.6 ± 0.6 |
| CC(O)CCCC#CN | 41.1 ± 0.6 |

---

| isomer | energy |
|---|---|
| CN/C=N/SCCN | 0.0 |
| C/N=C/NSCCN | 1.4 ± 0.6 |
| CN(C=N)SCCN | 1.9 ± 0.6 |

---

| isomer | energy |
|---|---|
| C/[C-]=C(\N)C(C)=O | 0.0 |
| CC#CC(C)(N)[O-] | 6.5 ± 0.5 |
| [CH2-]C#CC(C)(N)O | 12.4 ± 0.5 |
| CC1=[C-]C(C)(N)O1 | 25.8 ± 0.5 |
| [CH2-]C(N)(O)C#CC | 34.9 ± 0.5 |
| C/C=[C-]/C1(N)CO1 | 35.4 ± 0.5 |

---

| isomer | energy |
|---|---|
| CC(Cl)(CCl)C(F)F | 0.0 |
| C[C@](F)(Cl)C[C@H](F)Cl | 1.3 ± 0.6 |
| C[C@](F)(CCl)[C@H](F)Cl | 4.8 ± 0.6 |
| C[C@@](Cl)(CF)[C@H](F)Cl | 6.8 ± 0.6 |
| CC(F)([CH-][Cl+]Cl)CF | 69.4 ± 0.6 |

---

| isomer | energy |
|---|---|
| CC(C)C(C)c1ccco1 | 0.0 |
| C#CCC(=O)C(C)C(C)C | 30.3 ± 0.4 |
| C#C/C=C(/O)C(C)C(C)C | 36.9 ± 0.4 |
| CC(C)[C@H](C)[C@H]1C=C=CO1 | 72.3 ± 0.4 |
| CC(C)[C@H](C)[C@@H]1C=C=CO1 | 72.4 ± 0.4 |

---

| isomer | energy |
|---|---|
| CC(N)C(C)(C)C#N | 0.0 |
| CC1NC(=N)C1(C)C | 12.6 ± 0.6 |
| CC(C)=C=NC(C)N | 27.6 ± 0.6 |
| CC1NN[C]C1(C)C | 57.0 ± 0.6 |

---

| isomer | energy |
|---|---|
| C[C@H]1C[C@](C)(N)C1=O | 0.0 |
| C/C=C1\OCC1(C)N | 17.2 ± 0.6 |
| CC[C@]12N[C@@]1(C)CO2 | 31.2 ± 0.6 |
| C/C=C1\O[CH-]C1(C)[NH3+] | 90.2 ± 0.6 |

---

| isomer | energy |
|---|---|
| CN1CC=COC1 | 0.0 |
| C=C=COCNC | 29.9 ± 0.5 |
| C=C1[CH-]OC[NH+]1C | 63.4 ± 0.5 |

---

| isomer | energy |
|---|---|
| C/C(C=P)=N\C#CF | 0.0 |
| FC=C=N[C@]12C[C@H]1P2 | 6.5 ± 0.6 |
| FC#C/N=C/CC=P | 9.2 ± 0.6 |
| FC1=C=N/C(=C\P)C1 | 17.4 ± 2.1 |
| FC=C=NC1=CC1P | 26.4 ± 0.6 |
| FC#C/N=C1\CC1P | 27.2 ± 0.6 |